Calculated reactions, lowest barriers found (gas phase, electronic energies; products apart)

Reactant: O[C@H]1SC[C@]1(O)OF
Product: F.O=C1CSC(O)O1
Barrier: 108 ± 9 kJ/mol
Reaction energy: -386 ± 2 kJ/mol

Reactant: O[C@H]1SC[C@]1(O)OF
Product: O[C@H]1SCO[C@]1(O)F
Barrier: 118 ± 3 kJ/mol
Reaction energy: -373 ± 2 kJ/mol

Reactant: O[C@H]1SC[C@]1(O)OF
Product: O=CC(O)(CS)OF
Barrier: 196 ± 2 kJ/mol
Reaction energy: -8 ± 2 kJ/mol